Lowest calculated barriers found (gas phase, electronic energies; relative to separate molecules; products apart, ions in contact; closed-shell steps only)

reaction, barrier, reaction energy (kcal/mol)
O=CC1CS1>>C=[S+]/C=C\[O-],50.6 ± 0.4,+26.8 ± 0.4
O=CC1CS1>>O=C=CCS,53.8 ± 2.0,+4.5 ± 0.4
O=CC1CS1>>O=CCC=S,56.7 ± 0.4,+4.7 ± 0.3
O=CC1CS1>>C1O[C@H]2S[C@@H]12,69.7 ± 0.3,+27.5 ± 0.3
O=CC1CS1>>OC1[C-]2C[S+]21,71.8 ± 0.4,+54.0 ± 0.3
C#CCC1CS1.NN>>C#CCC(CS)NN,46.1 ± 0.6,-18.1 ± 0.6
CN[C@H](SC)S[C@](C)(Cl)OC>>C/[NH+]=C/SC.COC(C)=S.[Cl-],18.8 ± 0.8,-0.8 ± 0.8
CN[C@H](SC)S[C@](C)(Cl)OC>>CCl.CNC(SC)SC(C)=O,68.3 ± 0.8,-5.9 ± 0.8
CN[C@H](SC)S[C@](C)(Cl)OC>>C.CC(=O)Cl.CNC(=S)SC,78.5 ± 0.8,-14.6 ± 0.8
C1=C2CCSC12.C=C(Cl)C(F)=S>>FC1=C(Cl)C[C@H]2[C@@H]3SCC[C@]23S1,-1.7 ± 0.8,-71.8 ± 0.8
C1=C2CCSC12.C=C(Cl)C(F)=S>>C=C(Cl)[C@]1(F)S[C@H]1C1=CSCC1,13.8 ± 0.8,-65.3 ± 0.8
C1=C2CCSC12.C=C(Cl)C(F)=S>>FC(=S)[C@]1(Cl)C[C@]12C=CSCC2,15.1 ± 0.8,-66.3 ± 0.9
CC(=S)C1OCN1C>>C=NC.CC(=S)C=O,39.8 ± 0.6,+0.4 ± 0.6
CC(=S)C1OCN1C>>C=NCO/C=C(\C)S,40.1 ± 0.6,-5.5 ± 0.6
CC(=S)C1OCN1C>>C/N=C\C(C)=S.C=O,40.1 ± 0.6,+8.5 ± 0.6
CC(=S)C1OCN1C>>C/C(S)=C1\OCN1C,60.8 ± 0.6,-3.1 ± 0.6
C=CO.FC(F)C1CS1>>O=CCCC(S)C(F)F,45.6 ± 0.6,-30.3 ± 0.6
C=CO.FC(F)C1CS1>>C[C@H](O)C(F)(F)[C@@H]1CS1,74.1 ± 0.6,-27.1 ± 0.6